Computed reactions, easiest found (gas phase, electronic energies; reactants and products apart; closed-shell steps only; from a machine-learned potential)

reaction, barrier, reaction energy (kcal/mol)
CSC(=O)O/C(C)=C\O>>CS[C@@]1(O)O[C@]1(C)C=O  38.5 ± 0.6  23.9 ± 0.6
C=C(CN)C(=C)CC(C)=O>>C=C1CC(C)OC/C1=C\N  59.0 ± 0.7  -3.0 ± 0.7
C=C(CN)C(=C)CC(C)=O>>CC12CC(CN)=C(CO1)C2  68.7 ± 0.7  45.2 ± 0.7
CN[C@@H](CO)[C@](O)(Cl)CO>>CNC(CO)C(=O)CO.Cl  32.0 ± 0.7  7.5 ± 0.7
CN[C@@H](CO)[C@](O)(Cl)CO>>C=O.CN[C@@H](CO)[C@H](O)Cl  79.9 ± 0.7  21.8 ± 0.7
CN[C@@H](CO)[C@](O)(Cl)CO>>CNCCO.O=C(Cl)CO  93.2 ± 0.7  11.3 ± 0.7
CN[C@@H](CO)[C@](O)(Cl)CO>>C=O.CNCC(O)(Cl)CO  97.5 ± 0.7  21.2 ± 0.7
C#CN(C(O)=C(O)O)C1CC1>>C=C=[N+](C([O-])=C(O)O)C1CC1  33.3 ± 0.8  12.6 ± 2.1
C#CN(C(O)=C(O)O)C1CC1>>C=CN(C(=O)C(=O)O)C1CC1  51.4 ± 0.8  -64.9 ± 0.8
C=CCC(C)OCBr>>C=CC.C=COCBr  64.0 ± 0.6  25.9 ± 0.6
C=CCC(C)OCBr>>C=CCC=C.OCBr  65.0 ± 0.6  20.1 ± 0.6
C=CCC(C)OCBr>>C=C/C=C/C.OCBr  68.6 ± 0.6  13.5 ± 0.6
C=CCC(C)OCBr>>C[C@@H]1C[C@H](C)O[C@H]1Br  83.4 ± 0.6  -23.8 ± 0.6
C=CCC(C)OCBr>>C[C@H]1C[C@@H](OCBr)C1  104.0 ± 0.6  3.9 ± 0.6
C=CC(Cl)N=C.S=C1[C@H]2CC[C@@H]12>>C=N/C(Cl)=C\CS[C@@H]1[C@@H]2CC[C@@H]21  25.5 ± 0.8  -33.8 ± 0.8